Easiest reactions found, calculated (electronic energies, gas phase; products apart, ions in contact; closed-shell steps only; ±0.6 kcal/mol)

product, barrier, reaction energy (kcal/mol)

CC[C@@H](O)C[C@@H](C)C#N
CC[C@@H]1C[C@@H](C)C(=N)O1	63	-5
C/C=C/CC(C)C#N.O	74	+13  (loss of water)
CCC(O)CC(C)=C=N	79	+28
CC[C@@H]1C[C@@H](C)[C]NO1	84	+70
CC(C)C#N.CCC=O	93	+14
C=CCC(O)CC.[C-]#[NH+]	99	+47
CC[C@@H](CO)[C@@H](C)C#N	104	+3

* * *

O[C@@](F)(Cl)[C@H]1CN1[SiH3]
Cl.O=C(F)C1CN1[SiH3]	36	+2  (loss of hydrogen chloride)
F.O=C(Cl)C1CN1[SiH3]	45	+5  (loss of hydrogen fluoride)
Cl.O/C(F)=C1\CN1[SiH3]	61	+39  (loss of hydrogen chloride)
O[C@]1(F)CN([SiH3])[C@H]1Cl	62	-2
O=C(F)Cl.[SiH3]N1CC1	77	+15

* * *

C=N[C@@](C)(F)[C@@H](Br)NCC
C=NC(C)(F)/C=[NH+]/CC.[Br-]	21	+13  (dissociation)
C=NC(=C)C(Br)NCC.F	50	+18  (loss of hydrogen fluoride)
C/N=C(/C)F.CC/N=C\Br	57	+18
C=C(F)C(Br)NCC.C=N	74	+31
C=C.C=N[C@@](C)(F)[C@H](N)Br	80	+22  (loss of ethylene)

* * *

O=S([O-])CCO
[O-]/S(O)=C\CO	49	+36  ([1,3] hydrogen shift)
[O-]/S(O)=C/CO	51	+36  ([1,3] hydrogen shift)
C=C.O=S([O-])O	59	+7  (loss of ethylene)
O=S1CCO1.[OH-]	62	+58  (loss of hydroxide)
C=S([O-])OCO	91	+39  ([1,3] shift of a group)

* * *

CC1(Cl)CNSC1
C=C1CNSC1.Cl	50	+23  (loss of hydrogen chloride)
CC1=CSNC1.Cl	51	+19  (loss of hydrogen chloride)
CC1=CNSC1.Cl	56	+19  (loss of hydrogen chloride)
C[C@@H]1CSN[C@@H]1Cl	63	+2
CC(Cl)(C=S)CN	71	+8
ClCC1CNSC1	75	+4

* * *

CC(C)(C)/C=[O+]/[BH-]1CC1C#CBr
CC(C)(C)C1OBCC=C=C1Br	1	-47  ([3,3] sigmatropic shift)

* * *

CC(=O)CCC(N)=S
CC(=O)CCC(=N)S	41	+14  ([1,3] hydrogen shift)
CC1(O)CC=C(N)S1	42	+12
CC1(O)CCC(=N)S1	43	+6
CC1=CCC(N)(S)O1	45	+18
C=C1CCC(N)(S)O1	50	+19
CC1(O)CCC(=S)N1	52	-3
CC(=O)C/C=C(/N)S	63	+19  ([1,3] hydrogen shift)
C=C(O)CCC(N)=S	70	+13  ([1,3] hydrogen shift)
CCC(C)=O.N=C=S	83	+19

* * *

CO[C@@H](NO)[C@@H]1CCNC=N1
COC(=N)C1CCNC=N1.O	62	-40  (loss of water)
C=C.COC(/C=N/C=N)NO	63	+43  (retro-[4+2] cycloaddition)
C=N/C=N\[C@@H](C)[C@H](NO)OC	108	+24